Easiest reactions found, calculated (gas phase, electronic energies; reactants and products apart; ±0.03 eV)

B[C@@]1(C(=O)C#N)C[C@@H]1CCl

| product | reaction energy (eV) | barrier (eV) | kind |
|---|---|---|---|
| B/C(C/C=C/Cl)=C(/O)C#N | 0.05 | 1.44 |  |
| [OH+]=C1C2=N[BH-]2C12CC2CCl | 2.13 | 4.84 |  |

BC(=C)[C@@H](C)[C@@H](C)[SiH3]

| product | reaction energy (eV) | barrier (eV) | kind |
|---|---|---|---|
| BC[C@@H]([SiH3])[C@H](C)C=C | 0.13 | 2.15 |  |
| B/C(C)=C/C.C=C[SiH3] | 0.95 | 2.30 |  |
| B/C(C)=C\C.CC=[SiH2] | 1.77 | 2.45 |  |
| B[C@](C)([SiH3])[C@H](C)C=C | 0.12 | 2.97 |  |
| B[C@@H]1CC[C@@H]([SiH3])[C@@H]1C | -0.41 | 3.65 |  |
| B[C@@]1(C)C[C@@H]([SiH3])[C@@H]1C | 0.23 | 4.12 |  |

CN/C(OC#CN)=C(/C)ON

| product | reaction energy (eV) | barrier (eV) | kind |
|---|---|---|---|
| C/N=C(\OC#CN)C(C)=O.N | -1.85 | 0.68 | loss of ammonia |
| CN=C=C(C)ON.NC=C=O | -0.20 | 1.45 |  |

C=C(F)C(=N)O.N/C(F)=C/C=S

| product | reaction energy (eV) | barrier (eV) | kind |
|---|---|---|---|
| C=C(F)/C(O)=N\C(N)(F)/C=C\S | -0.24 | 1.07 | addition |
| N=C(O)[C@@]1(F)C[C@](N)(F)C=CS1 | -1.52 | 1.17 | [4+2] cycloaddition |
| C=C(F)[C@@]1(O)NSC=C[C@]1(N)F | -0.38 | 1.60 | [4+2] cycloaddition |
| C/C(F)=C(\O)NS/C=C/C(=N)F | -0.04 | 1.67 | addition |
| N=C(O)[C@@H](F)C[C@H](C=S)C(=N)F | -0.95 | 1.82 | addition |